Substituent effects on [R]C=CC with vinyl alcohol (addition), computed (electronic energies, gas phase; relative to separate molecules; lowest routes found; machine-learned potential)

R = chloromethyl: C/C=C/CCl.C=CO → C=C[C@@H](CCl)[C@@H](C)O

barrier, kJ/mol
C/C=C/F.C=CO → C=C[C@@H](F)[C@@H](C)O: 165 ± 2
C=CC.C=CO → C=CCC(C)O: 162 ± 1
C/C=C/CCl.C=CO → C=C[C@@H](CCl)[C@@H](C)O: 166 ± 2
C/C=C/CO.C=CO → C=C[C@@H](CO)[C@@H](C)O: 168 ± 1
C/C=C/CC.C=CO → C=C[C@@H](CC)[C@@H](C)O: 169 ± 1